Ring opening, calculated (gas phase, no zero-point energy; from a machine-learned potential)

reaction energy, barrier in kcal/mol
CC1=C(C)[C@](O)(Br)[C@@H]1N → CC(=C(\O)Br)/C(C)=C/N: +0.6 ± 0.6, 30.2 ± 0.6
C=CCC1=C(O)CO1 → C=CCC(=O)C(=C)O: -36.4 ± 0.3, 30.0 ± 0.3
NC1OC=CNP1 → NC=[PH]=[NH+]/C=C\[O-]: +32.4 ± 0.5, 39.7 ± 0.5
N#C[C@](N)(Cl)[C@@H](N)[C@@H]1CN1 → [CH2-]/[NH+]=C/[C@H](N)[C@@](N)(Cl)C#N: +21.3 ± 0.7, 49.7 ± 0.7
N=C1CC(=O)C1S → [NH+]#CC/C([O-])=C\S: +43.5 ± 2.1, 51.1 ± 2.1
C#COC1=C2CCCC21 → C#CO[C]C1=CCCC1: +2.3 ± 0.4, 17.8 ± 0.4